Calculated reactions, lowest barriers found (electronic energies, gas phase; reactants and products apart; from a machine-learned potential)

reaction, barrier, reaction energy (kcal/mol)
C/N=N\C1=CCCC1 >> C=NN=C1CCCC1  33.3 ± 0.6  -17.7 ± 0.6
C/N=N\C1=CCCC1 >> C=NN1[C@@H]2CCC[C@@H]21  51.4 ± 0.6  2.3 ± 0.6
O=C(Br)C#CO.O=CON=S >> N#SOC(Br)=C=C=O.O=CO  -12.6 ± 0.8  -36.1 ± 0.8
O=C(Br)C#CO.O=CON=S >> O=C=C(C(=O)Br)C(O)ON=S  5.1 ± 0.8  -47.7 ± 0.8
O=C(Br)C#CO.O=CON=S >> OC1=C=C(Br)OC(ON=S)O1  32.1 ± 0.8  4.6 ± 0.8
CC1=CN(O)CC(C)(C)O1 >> CC1(O)C=NCC(C)(C)O1  40.8 ± 0.7  -37.0 ± 0.7
CC1=CN(O)CC(C)(C)O1 >> C=C(C)C.CC(=O)/C=N/O  54.0 ± 0.7  12.8 ± 0.7
CC1=CN(O)CC(C)(C)O1 >> CC(=O)CN(O)C=C(C)C  74.2 ± 0.7  7.0 ± 0.7
CC1=CN(O)CC(C)(C)O1 >> CC1C=[N+]([O-])CC(C)(C)O1  76.8 ± 0.7  2.1 ± 0.7
CC1=CN(O)CC(C)(C)O1 >> CC1=CN(CO)C(C)(C)O1  84.3 ± 0.8  -25.6 ± 0.7
CC1=CN(O)CC(C)(C)O1 >> C=C(C)OC(C)(C)CN=O  93.6 ± 2.1  26.3 ± 0.7